Calculated reactions (electronic energies, gas phase; closed-shell steps only; machine-learned potential, ±1.1 kcal/mol)

From CC(C)c1ccc(-c2ccc(Cl)cc2)s1

| product | barrier (kcal/mol) | kind |
|---|---|---|
| CC(C)C(=S)C=C=Cc1ccc(Cl)cc1 | 76.8 |  |